Isomers by computed energy, kJ/mol (gas phase, electronic energies; best shapes found; ±3 kJ/mol)

isomer,energy
C[SiH](N)C(=N)N,0
C[SiH](N)N[C]N,35
C[SiH]1NC1(N)N,171

---

isomer,energy
CC1=C(Br)C[C@H](C)O[C@H]1C,0
CC1=C(CBr)[C@H](C)O[C@H]1C,2
C=C/C(C)=C(/Br)CC(C)O,52
C/C=C\C(Br)=C(\C)C(C)O,62
C=CC/C(Br)=C(/C)C(C)O,77
C=CO[C@@H](C)[C@@H](C)C(=C)Br,106

---

isomer,energy
CC(C)(O)CC(N)S,0
CC(C)(O)C(N)CS,11
CC(C)(O)C([NH3+])[CH-]S,225

---

isomer,energy
CO[Si@H]1O[C@H](C)C[C@@H]1C,0
C/C=C/[C@H](C)[Si@H](O)OC,19
C=CC[C@H](C)[Si@H](O)OC,35
CCCC(C)[Si](=O)OC,52
C=CCC(C)O[SiH2]OC,100